Calculated reactions and barriers (electronic energies, gas phase; relative to separate molecules; products apart, ions in contact; closed-shell steps only)

C=CN(N)[CH:1]([NH2:2])[F:3]>>C=CN(N)[CH:1]=[NH:2].[FH:3]
broken C1–F3, N2–H4; formed F3–H4
Ea = 29.1 ± 0.5 kcal/mol   reaction energy 6.4 ± 0.5 kcal/mol

NN(C=[CH2:1])[CH:2]([NH2:3])[F:4]>>N/[N+](=C/[CH3:1])[CH:2]=[NH:3].[F-:4]
broken C2–F4, N3–H5; formed C1–H5
Ea = 49.2 ± 0.5 kcal/mol   reaction energy 34.7 ± 0.5 kcal/mol

CC[C@:1]1([OH:2])[C@@H](CF)[N:3]1N>>CC[C:1](C(CF)[NH:3]N)=[O:2]
broken C1–N3, O2–H4; formed N3–H4
Ea = 40.4 ± 0.6 kcal/mol   reaction energy -18.7 ± 0.6 kcal/mol

CC[C@@]1(O)N([NH2:2])[C@@H:1]1CF>>CCC1(O)N([NH3+:2])[C-:1]1CF
broken C1–H3; formed N2–H3
Ea = 61.6 ± 0.6 kcal/mol   reaction energy 54.8 ± 0.7 kcal/mol

C[CH2:1][C@:2]1(O)[C@@H](CF)[N:3]1N>>C/[CH:1]=[C:2](/O)C(CF)[NH:3]N
broken C1–H4, C2–N3; formed N3–H4
Ea = 63.4 ± 0.6 kcal/mol   reaction energy -5.2 ± 0.6 kcal/mol

CC[C@@]1(O)N(N)[C@@H:1]1[CH2:2][F:3]>>CCC1(O)N(N)[C:1]1=[CH2:2].[FH:3]
broken C1–H4, C2–F3; formed F3–H4
Ea = 72.8 ± 0.6 kcal/mol   reaction energy 20.2 ± 0.6 kcal/mol

C[C@]1(CF)[C@@:1](C)([SH:2])[CH2:3]1>>CC(CF)([C:1](C)=[S:2])[CH3:3]
broken C1–C3, S2–H4; formed C3–H4
Ea = 58.3 ± 0.6 kcal/mol   reaction energy -10.3 ± 0.6 kcal/mol

C[C@:1]1([SH:2])[CH2:3][C@@:4]1(C)CF>>C[C:1](=[CH2:3])[C:4](C)(CF)[SH:2]
broken C1–S2, C3–C4; formed S2–C4
Ea = 66.8 ± 2.1 kcal/mol   reaction energy -6.0 ± 0.6 kcal/mol

CC/[C:1](P)=[N:2]\P.FCONC[OH:3]>>CC[C:1](P)([NH:2]P)[O:3]CNOCF
broken O3–H4; formed C1–O3, N2–H4
Ea = 41.3 ± 0.9 kcal/mol   reaction energy -8.1 ± 0.8 kcal/mol

CC/[C:1](=N\P)[PH2:2].FCONC[OH:3]>>CC/[CH:1]=N\P.FCONC[O:3][PH2:2]
broken C1–P2, O3–H4; formed C1–H4, P2–O3
Ea = 70.1 ± 0.8 kcal/mol   reaction energy 1.2 ± 0.8 kcal/mol

OCC/[CH:4]=[N:3]/[N:2]=C=[O:1]>>C([OH:1])#[N:2].OCC[C:4]#[N:3]
broken N2–N3, C4–H5; formed O1–H5
Ea = 46.5 ± 0.6 kcal/mol   reaction energy -1.4 ± 0.6 kcal/mol

CC[C@@H:1]([SH:2])[NH:3]C[C@H](C)O>>CC/[CH:1]=[N:3]/CC(C)O.[SH2:2]
broken C1–S2, N3–H4; formed S2–H4
Ea = 37.1 ± 0.7 kcal/mol   reaction energy 11.4 ± 0.6 kcal/mol

C[C@H](O)CN[C@@H:2]([CH2:1]C)[SH:3]>>CC(O)CN[CH:2]=[S:3].C[CH3:1]
broken C1–C2, S3–H4; formed C1–H4
Ea = 76.9 ± 0.6 kcal/mol   reaction energy 2.2 ± 0.6 kcal/mol